Calculated reactions, lowest barriers found (gas phase, electronic energies; products apart; closed-shell steps only; ±3 kJ/mol)

Start: C#CCCCC1(F)CN1

| product | reaction energy (kJ/mol) | barrier (kJ/mol) |
|---|---|---|
| C#CCCCC1=NC1.F | 84 | 234 |
| C#CCCC/C(F)=N/C | -67 | 258 |
| C#CCCCC(=N)CF | -51 | 285 |
| C#CCCCC1=CN1.F | 230 | 302 |